Calculated reactions, lowest barriers found (gas phase, electronic energies; products apart; from a machine-learned potential)

From CCO/C(OC)=C(\C)Br

| product | barrier (kcal/mol) | reaction energy (kcal/mol) |
|---|---|---|
| C=C.COC(=O)C(C)Br | 36.6 ± 0.6 | -10.4 ± 0.6 |
| CCC(C)(Br)C(=O)OC | 48.6 ± 2.1 | -38.0 ± 0.6 |
| CCOC(=O)C(C)(C)Br | 67.3 ± 0.7 | -41.5 ± 0.6 |
| CC(Br)=C=O.CCOC | 71.8 ± 0.6 | +16.8 ± 0.6 |
| Br.C=C=C(OC)OCC | 74.1 ± 0.7 | +36.0 ± 0.7 |